Isomers by computed energy, kcal/mol (gas phase, electronic energies; best shapes found; machine-learned potential, ±0.3 kcal/mol)

isomer,energy
CC1C[CH+]CC1(C)C,0.0
C=CCC(C)[C+](C)C,4.3
[CH2+][C@H]1C[C@@H]1C(C)(C)C,8.1